Calculated reactions, lowest barriers found (gas phase, no zero-point energy; reactants and products apart; closed-shell steps only)

NC(F)=C=C=O.OC[SiH2]O

| product | barrier (kcal/mol) | reaction energy (kcal/mol) |
|---|---|---|
| N/C(F)=C/C(=O)O[SiH2]CO | 26.6 ± 0.7 | -41.9 ± 0.7 |
| NC(F)=C=CO[SiH](O)CO | 35.3 ± 0.7 | -31.4 ± 0.7 |
| NC(F)=C=C(O)O[SiH2]CO | 48.5 ± 0.7 | 2.9 ± 0.7 |
| N[C@@H](F)C#CO[Si@@H](O)CO | 49.8 ± 0.7 | -31.4 ± 0.7 |

CC(S)P(C)C.NSCSC=O

| product | barrier (kcal/mol) | reaction energy (kcal/mol) |
|---|---|---|
| CP(C)[C@@](C)(S)[C@@H](O)SCSN | 77.2 ± 0.8 | -8.1 ± 0.8 |

CC(N=O)C(C)(O)O

| product | barrier (kcal/mol) | reaction energy (kcal/mol) |
|---|---|---|
| C/C=N/O.CC(=O)O | 24.7 ± 0.6 | -16.1 ± 0.6 |
| C/C=N\O.CC(=O)O | 26.5 ± 0.6 | -16.1 ± 0.6 |
| CC(=O)C(C)N=O.O | 46.7 ± 0.6 | 10.3 ± 0.6 |
| C/C(O)=C(/C)N=O.O | 59.5 ± 0.6 | 10.1 ± 0.6 |

BO.O=C/C=C/C=O

| product | barrier (kcal/mol) | reaction energy (kcal/mol) |
|---|---|---|
| O=CC/C=C\OBO | 13.0 ± 0.7 | -53.0 ± 0.6 |
| O=C/C=C/COBO | 13.7 ± 0.6 | -52.9 ± 0.6 |
| BOC(O)/C=C/C=O | 20.6 ± 0.6 | -8.2 ± 0.6 |
| O=CC(BO)/C=C\O | 40.7 ± 0.6 | -23.5 ± 0.6 |

O=C/C=C/C(F)(F)F

| product | barrier (kcal/mol) | reaction energy (kcal/mol) |
|---|---|---|
| FC(F)(F)C1C=CO1 | 56.6 ± 0.6 | 25.8 ± 0.6 |
| OC=C=CC(F)(F)F | 73.2 ± 0.6 | 23.6 ± 0.6 |
| O=CC(F)C=C(F)F | 79.2 ± 0.6 | 20.2 ± 0.6 |
| O=C[C@@H]1[C@@H](F)C1(F)F | 81.5 ± 0.7 | 32.9 ± 0.6 |
| F.O=CC=C=C(F)F | 89.5 ± 0.6 | 50.4 ± 0.6 |

O=C=C=NO

| product | barrier (kcal/mol) | reaction energy (kcal/mol) |
|---|---|---|
| N#CC(=O)O | 24.1 ± 0.3 | -78.6 ± 0.4 |
| O=C=C=[NH+][O-] | 54.9 ± 0.4 | 4.7 ± 0.3 |
| [C-]#[N+]C(=O)O | 61.5 ± 0.6 | -62.2 ± 0.4 |
| [O-][N+]1=C=C1O | 77.3 ± 0.4 | 46.8 ± 0.4 |

Br.O=C/C=C/[SiH3]

| product | barrier (kcal/mol) | reaction energy (kcal/mol) |
|---|---|---|
| OC(Br)/C=C/[SiH3] | 17.1 ± 0.4 | -10.0 ± 0.5 |
| O=C/C=C/[SiH2]Br.[H][H] | 35.0 ± 0.5 | -18.7 ± 0.4 |
| [SiH3]C/C=C\OBr | 41.8 ± 2.0 | 24.9 ± 0.5 |

C=CC(=C)C.CCN

| product | barrier (kcal/mol) | reaction energy (kcal/mol) |
|---|---|---|
| C=C(C)[CH-]C[NH2+]CC | 35.1 ± 0.6 | 34.8 ± 0.6 |
| C=C(C)CCNCC | 86.5 ± 0.6 | -15.5 ± 0.6 |

CN.O=CO

| product | barrier (kcal/mol) | reaction energy (kcal/mol) |
|---|---|---|
| CNC(O)O | 33.1 ± 0.3 | -2.5 ± 0.3 |
| CNC=O.O | 37.0 ± 0.3 | -6.5 ± 0.3 |
| NCC(O)O | 79.8 ± 0.4 | -6.3 ± 0.3 |

CN(C)C.NC[SiH3]

| product | barrier (kcal/mol) | reaction energy (kcal/mol) |
|---|---|---|
| CN(C)C.N=C[SiH3].[H][H] | 66.8 ± 0.5 | 33.0 ± 0.5 |
| C.CN(C)[SiH2]CN | 80.5 ± 0.5 | -28.1 ± 0.5 |
| CN(C)C[SiH2]CN.[H][H] | 80.8 ± 0.5 | 6.9 ± 0.5 |
| CN.CN(C)C[SiH3] | 86.0 ± 0.5 | 0.7 ± 0.5 |
| CCN.CN(C)[SiH3] | 89.3 ± 2.1 | -19.5 ± 0.5 |

CNN1S[C@@H](C)[C@]1(N)O

| product | barrier (kcal/mol) | reaction energy (kcal/mol) |
|---|---|---|
| C/[NH+]=N/[C@@](N)(O)[C@H](C)[S-] | 20.6 ± 0.7 | 8.3 ± 0.6 |
| CNNSC(C)C(N)=O | 35.0 ± 0.6 | -19.3 ± 0.7 |
| CNN1SC(C)C1=O.N | 40.5 ± 0.6 | 1.7 ± 0.6 |

Nc1ccccc1.O=C/C=C/C=O

| product | barrier (kcal/mol) | reaction energy (kcal/mol) |
|---|---|---|
| N=C1C=CC=C[C@@H]1[C@@H](C=O)CC=O | 34.8 ± 0.9 | 6.6 ± 0.9 |